Calculated reactions (gas phase, no zero-point energy; closed-shell steps only; from a machine-learned potential)

{"reactant": "CNC1(NC)C(=O)C1S", "reactions_kcal_mol": [{"product": "CNC(=[NH+]\\C)/C([O-])=C/S", "barrier": 2, "error": 1, "type": "ring opening"}, {"product": "CNC(=[NH+]\\C)/C([O-])=C\\S", "barrier": 12, "error": 1, "type": "ring opening"}]}

* * *

{"reactant": "CN(O)CCSC[SiH3]", "reactions_kcal_mol": [{"product": "C=NCCSC[SiH3].O", "barrier": 61, "error": 1, "type": "loss of water"}, {"product": "C/N=C/CSC[SiH3].O", "barrier": 62, "error": 1, "type": "loss of water"}, {"product": "CN(CO)CSC[SiH3]", "barrier": 88, "error": 1}, {"product": "CCSC[SiH3].CN=O", "barrier": 108, "error": 1}]}

* * *

{"reactant": "O=NC1(O)CO1", "reactions_kcal_mol": [{"product": "OC1=NOOC1", "barrier": 38, "error": 2, "type": "[1,3] shift of a group"}, {"product": "O=CC(O)N=O", "barrier": 45, "error": 2}, {"product": "O=NC(=O)CO", "barrier": 48, "error": 1}]}

* * *

{"reactant": "CC(C)(C)[N+]#CC(F)F", "reactions_kcal_mol": [{"product": "CC(C)(C)C#[N+]C(F)F", "barrier": 56, "error": 1}, {"product": "CC(C)(C)/N=C(\\F)[CH+]F", "barrier": 63, "error": 1, "type": "[1,2] shift of a group"}, {"product": "CC(C)(C)/N=C\\[C+](F)F", "barrier": 69, "error": 1, "type": "[1,2] hydrogen shift"}]}

* * *

{"reactant": "C=NC(C)(CCBr)N(C)N", "reactions_kcal_mol": [{"product": "CN1NCNC1(C)CCBr", "barrier": 54, "error": 1}, {"product": "C=CC(C)(N=C)[NH+](C)N.[Br-]", "barrier": 58, "error": 1, "type": "loss of bromide"}, {"product": "C/N=C(/C)N(C)N.C=CBr", "barrier": 61, "error": 1}, {"product": "C=NC(C)(CCBr)N=C.N", "barrier": 74, "error": 1, "type": "loss of ammonia"}]}

* * *

{"reactant": "CS/C(=C/[SiH3])C(C)CN", "reactions_kcal_mol": [{"product": "C/C=C(/C[SiH3])SC.C=N", "barrier": 53, "error": 1}, {"product": "C/C=C(/SC)C([SiH3])CN", "barrier": 77, "error": 2, "type": "[1,3] shift of a group"}, {"product": "C=N.CC/C(=C\\[SiH3])SC", "barrier": 101, "error": 1}]}

* * *

{"reactant": "C[C@@H]1N[C@H](N)C1=N", "reactions_kcal_mol": [{"product": "CC([C]N)/N=C/N", "barrier": 53, "error": 1}, {"product": "CC([C]N)/N=C\\N", "barrier": 55, "error": 1}, {"product": "CC(N)C(=N)C=N", "barrier": 55, "error": 1}, {"product": "CC(C#N)N[CH-][NH3+]", "barrier": 56, "error": 1}, {"product": "CC1N=CC1=N.N", "barrier": 63, "error": 1, "type": "loss of ammonia"}, {"product": "CC1=C(N)C(N)N1", "barrier": 90, "error": 1, "type": "[1,3] hydrogen shift"}]}

* * *

{"reactant": "CC(C)(N)C/C(CN)=N/N", "reactions_kcal_mol": [{"product": "C.CC(=N)C/C(CN)=N/N", "barrier": 89, "error": 2, "type": "loss of methane"}, {"product": "C.C=C(N)C/C(CN)=N/N", "barrier": 109, "error": 2, "type": "loss of methane"}, {"product": "C=N.CC(C)(N)C/C=N/N", "barrier": 110, "error": 1}]}